Calculated relative energies of isomers, kJ/mol (electronic energies, gas phase; best shapes found; machine-learned potential)

isomer,energy
COC1(CSC)CNC(=O)C1,0
COC(C)(CN=C=O)CSC,45 ± 3
COC1(CSC)CN=C(O)C1,51 ± 3
C=NC(=O)CC(CSC)OC,115 ± 3
COC(C=N)(CC=O)CSC,140 ± 3
C=C(O)NC/C(=C\SC)OC,159 ± 3

isomer,energy
C=C(C)C(=C)C=O,0
C=C(C)C1=COC1,101 ± 1
CC1=C2COC2C1,253 ± 1

isomer,energy
C#CC1(C)OCPO1,0
C=C=C(C)OCP=O,16 ± 2
C#CC(C)(O)OP=C,18 ± 2
CC1=C=COPCO1,41 ± 2
CC1=C=COCPO1,42 ± 2
C#CC(=C)OCPO,56 ± 2

isomer,energy
C/C=C\C(=C=O)C(C)(C)N,0
CCC#CC(=O)C(C)(C)N,32 ± 3
CCC#CNC(C)(C)C=O,83 ± 3
CCC#CC1(O)NC1(C)C,120 ± 3

isomer,energy
CC(=S)CC(=O)F,0
CC1(F)CC(=O)S1,2 ± 2
CC(F)(S)C=C=O,84 ± 2

isomer,energy
CC1(Br)CCC(=N)O1,0
C=C(Br)CCC(N)=O,6 ± 2
CC(O)(Br)CCC#N,12 ± 2
N=C1CCC(CBr)O1,21 ± 2
C[C@H]1OC(=N)C[C@H]1Br,21 ± 2
CC(=O)CCC(=N)Br,27 ± 2
C=C(Br)CCC(=N)O,59 ± 2